Computed reactions, easiest found (gas phase, electronic energies; reactants and products apart; from a machine-learned potential, ±0.6 kcal/mol)

reactant: C[SiH](O)PO.N=C1N[C@H]2C[C@@H]12
product: C[Si@@](O)(N[C@H]1C[C@H]1C=N)PO
barrier: 25.8 kcal/mol
reaction energy: -50.5 kcal/mol

reactant: C[SiH](O)PO.N=C1N[C@H]2C[C@@H]12
product: C[Si@H](OC(=N)[C@@H]1C[C@@H]1N)PO
barrier: 35.8 kcal/mol
reaction energy: -36.3 kcal/mol

reactant: C=C(O)C(O)(Br)NC
product: Br.C=C(O)C(=O)NC
barrier: 6.6 kcal/mol
reaction energy: -7.8 kcal/mol

reactant: C=C(O)C(O)(Br)NC
product: CNC(=O)C(C)(O)Br
barrier: 38.4 kcal/mol
reaction energy: -27.4 kcal/mol

reactant: C=C(O)C(O)(Br)NC
product: C=C(O)C([O-])(Br)[NH2+]C
barrier: 41.7 kcal/mol
reaction energy: 15.2 kcal/mol

reactant: C=C(O)C(O)(Br)NC
product: C=C(O)/C(Br)=N/C.O
barrier: 61.8 kcal/mol
reaction energy: 6.6 kcal/mol